Calculated reactions, lowest barriers found (electronic energies, gas phase)

# CCC=C=C1NO1
  CC/C=C1/NC1=O   barrier 57 ± 9 kJ/mol, ΔE -225 ± 2 kJ/mol
  CC/C=C1\NC1=O   barrier 58 ± 9 kJ/mol, ΔE -226 ± 2 kJ/mol